Isomers, calculated energies in kcal/mol (gas phase, electronic energies; best shapes found; machine-learned potential, ±0.6 kcal/mol)

CN1OCC[C@@H]2S[C@@]21C  0
CC1=C(S)CCON1C  1
C=C/C(S)=C(/C)N(C)O  13

---

CO/C=C\C(=O)CF  0
CO/C(=C\C=O)CF  2
CO/C=C\C(O)=C/F  9
O/C(=C\C1CO1)CF  10

---

CCCO[SiH](C)NC  0
CCCO[SiH2]N(C)C  18
CCCON(C)[SiH2]C  77

---

O=C=NCNBr  0
C=NC(=O)NBr  6
C=N/C(O)=N\Br  15
C=[NH+]/C([O-])=N/Br  23

---

C=C1S/C1=N\C  0
CC(=S)C1=NC1  5
C=C(S)C1=NC1  6
C/C(S)=C1C=N\1  20

---

B1SC2=C3S[C][C@@H]3C3=P[C@H]3[C@H]12  0
[S+]#CC1=C2[C@@]3(S1)P1[BH2-]C=C[C@@]213  5
B[C@@H]1P=C2C#CSC#CS[C@@H]21  11
S=C=C1[S+]=C=C1C1=P23[BH2-]C2C13  21
B[C@@H]1P=C2C3=C([C]S[C@@H]21)S[C]3  42